Isomers by computed energy, kcal/mol (electronic energies, gas phase; best shapes found; machine-learned potential)

C=C(SC=N)C(C)(N)O  0.0
C=C1SCNOC1(C)N  28.6 ± 0.6
C=NOC(C)(N)C(C)=S  32.9 ± 0.7

CC(O)CCOC=O  0.0
C[C@]1(O)CCO[C@H]1O  1.5 ± 0.3
CC(O)(C=O)CCO  7.9 ± 0.3

C[Si](C)(C)OC=C=S  0.0
C[Si](C)(C)C(=S)C=O  6.2 ± 0.6
C[Si](C)(C)[C@]12O[C@H]1S2  51.3 ± 0.6

C/C(N)=C(/C)N=C=O  0.0
CC1=C(N)COC1=N  3.7 ± 0.6
C=C(N)C(C)N=C=O  3.8 ± 0.6
C=C(N)C(=C)C(=N)O  15.4 ± 0.6
C=C(N)C1(C)NC1=O  35.0 ± 0.6
C=C(N)C1(C)N=C1O  44.7 ± 0.6

CCCC(=O)C=O  0.0
O=CC1(O)CCC1  10.1 ± 0.3
O=CC1(CO)CC1  13.1 ± 0.3

NB(/N=C/F)NC=O  0.0
NB(F)C1NN=CO1  33.9 ± 0.6
NB(C=O)N/N=C/F  59.4 ± 0.6
NB1[C@H]2NN1[C@@H](F)O2  92.3 ± 0.6

C=C1[C@H](C)CN(C)[C@@H]1S  0.0
C=C[C@H]1S[C@@H](C)CN1C  1.3 ± 0.7
C=C[C@H]1S[C@H](C)CN1C  1.3 ± 0.7
C=CCN(C)C(S)C=C  23.0 ± 0.7
C=CC[NH+](C)C([S-])C=C  39.3 ± 0.7

C=C1C=NSC1=O  0.0
[C-]#[N+]SC(=O)C=C  33.0 ± 0.5
C=C1[C]NSC1=O  36.6 ± 0.5
C1=NSC2=C1CO2  38.1 ± 0.5

C=C1CCOC1Br  0.0
C=CC(=C)C(O)Br  8.1 ± 0.5
OC(Br)C1=CCC1  16.1 ± 0.5

FC1=C(Br)CCCC1  0.0
CC1CCC(F)=C1Br  4.6 ± 0.6
C[C@H]1[C@H]2C[C@@H](F)[C@@]12Br  32.0 ± 0.6
C[C@H]1C[C@H]2[C@@H](F)[C@@]12Br  34.2 ± 0.6